Calculated reactions (electronic energies, gas phase; relative to separate molecules; closed-shell steps only; from a machine-learned potential)

Reactions of C=NO[C@]1(C)CO[C@H]1C
1. CC1=COC1C.CN=O; activation energy 270 ± 3 kJ/mol
2. C=CC(C)(CO)ON=C; activation energy 271 ± 3 kJ/mol
3. C=C1COC1C.CN=O; activation energy 274 ± 3 kJ/mol
4. C=NO/C(C)=C/C.C=O; activation energy 288 ± 3 kJ/mol
5. C=NOC(=C)C.CC=O; activation energy 296 ± 9 kJ/mol

---

Reactions of NC/[O+]=C(\O)CN
1. NCC(=O)OC[NH3+]; activation energy 2 ± 2 kJ/mol

---

Reactions of COCSP.O=CC(O)CF
1. COCSPOCC(O)CF; activation energy 169 ± 3 kJ/mol

---

Reactions of C=C[C@]1(C)NCC[C@H](C)S1
1. C=C/C(C)=N/CCC(C)S; activation energy 178 ± 3 kJ/mol
2. C=CCCNC(C)(S)C=C; activation energy 314 ± 9 kJ/mol
3. C/C=C(\C)SC(C)CC=N; activation energy 340 ± 3 kJ/mol
4. C=CC(C)(N=C)SC(C)C; activation energy 444 ± 3 kJ/mol
5. C[C@@H]1S[C@]2(C)CC[C@H]1CN2; activation energy 468 ± 3 kJ/mol

---

Reactions of CC(F)(C=O)C=O
1. C/C(F)=C\O.[C-]#[O+]; activation energy 175 ± 2 kJ/mol
2. C=C(C=O)C=O.F; activation energy 258 ± 2 kJ/mol
3. C[C@]12O[C@H]1O[C@@H]2F; activation energy 307 ± 2 kJ/mol
4. C=O.CC(F)=C=O; activation energy 317 ± 2 kJ/mol
5. CC(=C=O)C=O.F; activation energy 319 ± 2 kJ/mol

---

Reactions of C=C[SiH](C)C(F)=S
1. C=C[SiH](C)F.[C-]#[S+]; activation energy 112 ± 2 kJ/mol
2. C=C[Si@]1(C)S[C@H]1F; activation energy 206 ± 2 kJ/mol
3. C=C/[Si](C)=C(\F)S; activation energy 267 ± 9 kJ/mol
4. C=C[Si](C)=C=S.F; activation energy 278 ± 2 kJ/mol